Calculated reactions and barriers (gas phase, electronic energies; products apart; from a machine-learned potential)

CC[C:1]1(C(C)(C)N)N=[N:2][CH2:3][O:4]1>>CC[C:1](=[N+]=[N-:2])C(C)(C)N.[CH2:3]=[O:4]
broken C1–O4, N2–C3
barrier 1.81 ± 0.03 eV; energy change 1.55 ± 0.03 eV

CCC1(C(C)(C)[NH2:1])O[CH2:3]N=[N:2]1>>CCC1(C(C)(C)[NH2:1])O[CH:3]=N[NH:2]1
broken N1–H4, C3–H5; formed N1–H5, N2–H4
barrier 1.84 ± 0.03 eV; energy change -0.20 ± 0.03 eV

CCC1(C(C)(C)N)N=[N:1][CH2:2]O1>>CCC1(C(C)(C)N)[N-][NH+:1]=[CH:2]O1
broken C2–H3; formed N1–H3
barrier 2.65 ± 0.03 eV; energy change 1.06 ± 0.03 eV

CC(C)(N)[C:3]1([CH2:2][CH3:1])N=[N:4]CO1>>CC(C)(N)[C:3]1=N[NH:4]CO1.[CH2:1]=[CH2:2]
broken C1–H5, C2–C3; formed N4–H5
barrier 2.65 ± 0.04 eV; energy change 1.12 ± 0.03 eV

CC(C)(N)[C:2]1([CH2:1]C)N=NC[O:3]1>>CC(C)(N)[C:2](/N=N\C[OH:3])=[CH:1]\C
broken C1–H4, C2–O3; formed O3–H4
barrier 3.00 ± 0.03 eV; energy change 1.39 ± 0.03 eV


CC(=N)C1=[C:1](F)[CH:2]1C>>CC(=N)/C([C:1]F)=[CH:2]/C
broken C1–C2
barrier 1.48 ± 0.02 eV; energy change 0.81 ± 0.02 eV

CC(=[NH:1])[C:2]1=C(F)[CH:3]1[CH3:4]>>CC([NH2:1])=[C:2]=C(F)[CH:3]=[CH2:4]
broken C2–C3, C4–H5; formed N1–H5
barrier 1.60 ± 0.03 eV; energy change -0.84 ± 0.02 eV

CC(=N)[C:1]1=[C:2]([F:3])[CH:4]1C>>CC(=N)[C:1](=[C:2]=[CH:4]C)[F:3]
broken C1–C4, C2–F3; formed C1–F3
barrier 2.41 ± 0.09 eV; energy change -0.99 ± 0.02 eV

CC1C(F)=C1C([CH3:1])=[NH:2]>>CC1C(F)=C1C(=[CH2:1])[NH2:2]
broken C1–H3; formed N2–H3
barrier 2.97 ± 0.02 eV; energy change 0.14 ± 0.02 eV